Calculated reaction energies (electronic energies, gas phase; products apart; closed-shell steps only; from a machine-learned potential, ±3 kJ/mol)

C[C@@]1(Cl)CC[C@@H]2C[C@@H]2O1
1. CC1=CC[C@@H]2C[C@@H]2O1.Cl; reaction energy 64 kJ/mol
2. C=C1CC[C@@H]2C[C@@H]2O1.Cl; reaction energy 88 kJ/mol
3. CC(=O)CC/C=C\CCl; reaction energy -35 kJ/mol
4. C=C(Cl)CC[C@@H]1C[C@@H]1O; reaction energy 60 kJ/mol
5. C[C@H]1C=CC[C@@](C)(Cl)O1; reaction energy -52 kJ/mol
6. CC(O)(Cl)CCC1C=C1; reaction energy 144 kJ/mol
7. C/C(Cl)=C/C[C@@H]1C[C@@H]1O; reaction energy 53 kJ/mol

---

N#CC1=CNC12C(=O)C2=C=O
1. N#C/C(C=N)=C1/C(=O)C1=C=O; reaction energy -62 kJ/mol
2. N#CC1=C(C(=O)C=C=O)N=C1; reaction energy -20 kJ/mol
3. N#CC1=C(C(O)=C=C=O)N=C1; reaction energy 46 kJ/mol
4. O=C1N=C=C=CNC2=C1C2=O; reaction energy 8 kJ/mol

---

CCC[C@@H](C)[C@@H](N)CS
1. CCCCC.N=CCS; reaction energy 76 kJ/mol
2. CCC/C(C)=C/CS.N; reaction energy 53 kJ/mol
3. C=S.CCCC(C)CN; reaction energy 120 kJ/mol
4. CCC/C(C)=C\N.CS; reaction energy 78 kJ/mol
5. C=C.CC(C)C(N)CS; reaction energy 100 kJ/mol
6. CCCC(C)SC[CH-][NH3+]; reaction energy 256 kJ/mol
7. CCCC(C)C=N.CS; reaction energy 75 kJ/mol

---

CC1CSC1(C)C
1. C=C(C)C(C)CS; reaction energy 20 kJ/mol
2. C=C(C)C(C)(C)S; reaction energy 16 kJ/mol
3. C=CC.CC(C)=S; reaction energy 101 kJ/mol

---

NC1(N)C=CC1[SiH3]
1. NC(N)=C/C=C\[SiH3]; reaction energy -81 kJ/mol
2. NC(N)=C/C=C/[SiH3]; reaction energy -87 kJ/mol
3. N.N=C1C=CC1[SiH3]; reaction energy 46 kJ/mol
4. N[C@@]12C=C[C@@H]1[SiH2]N2.[H][H]; reaction energy 58 kJ/mol
5. NC1([NH3+])C=C[C-]1[SiH3]; reaction energy 219 kJ/mol

---

C=C(C[SiH](F)Br)NC(C)=S
1. C=C(C[SiH](F)Br)/N=C(\C)S; reaction energy 30 kJ/mol
2. C=C1C[Si@@](F)(Br)S[C@@H](C)N1; reaction energy -116 kJ/mol
3. C=C([S-])/[NH+]=C(\C)C[SiH](F)Br; reaction energy 112 kJ/mol
4. C=C=C[SiH](F)Br.CC(=N)S; reaction energy 164 kJ/mol
5. CC(=S)/N=C(/C)C[SiH](F)Br; reaction energy -7 kJ/mol
6. C[C@@H]1N/C(=C\[Si@H](F)Br)CS1; reaction energy -21 kJ/mol
7. CC(=S)/N=C(\C)C[SiH](F)Br; reaction energy -3 kJ/mol
8. C.C=C(C[SiH](F)Br)N=C=S; reaction energy 41 kJ/mol